Ring opening: 13 computed examples (gas phase, electronic energies; closed-shell steps only; from a machine-learned potential)

(barrier, reaction energy; kcal/mol)
FC1C=CS1 | F/C=C/C=S | 19 ± 1 | -7 ± 1
CSC1([SiH3])OC=NS1 | C/[S+]=C(\[SiH3])S/N=C\[O-] | 27 ± 1 | +12 ± 1
CC1(C#N)C=CO1 | C/C(C#N)=C/C=O | 27 ± 1 | -29 ± 1
CC1C2=C1SCC=N2 | C=C/N=C1\C(=S)C1C | 15 ± 1 | +3 ± 1
CC1=C(C(=O)P)C(O)N1 | CC(=N)/C(=C/O)C(=O)P | 13 ± 1 | -21 ± 1
CCOC1C=C(CSCC)N1 | CCO/C=C/C(=N)CSCC | 28 ± 1 | -21 ± 1
C[C@@H](N)[C@@]1(O)NO1 | CC(N)/C(O)=[NH+]/[O-] | 40 ± 1 | -8 ± 1
C=NC1=CNC1(C)Cl | C=N/C(C=N)=C(/C)Cl | 37 ± 1 | -13 ± 1
C1[C@@H]2N[C@H]12 | C1=[NH+][CH-]C1 | 46 ± 2 | +11 ± 1
CC1=C(OCO)S1 | CC([S-])=C=[O+]CO | 9 ± 1 | +8 ± 1
CC1PSN1C | C/C=[PH+]/S[N-]C | 52 ± 2 | +50 ± 2
C=C(C)C1C/C(=N\O)N1 | C=C(C)/C=[NH+]\C(=C)[N-]O | 47 ± 1 | +40 ± 2
CN1CCC2(N1)OP2 | CN1CC/C(=[PH+]\[O-])N1 | 7 ± 1 | -3 ± 1